Isomers, calculated energies in kcal/mol (gas phase, no zero-point energy; best shapes found; from a machine-learned potential, ±0.6 kcal/mol)

| isomer | energy |
|---|---|
| N=C=CC(=O)OC(F)(F)F | 0.0 |
| FC(F)(F)Oc1ccno1 | 20.6 |
| O=C=C/C=N\OC(F)(F)F | 34.1 |

---

| isomer | energy |
|---|---|
| CC1(C)NCCCC1=O | 0.0 |
| CC(C)=C(O)CCC=N | 16.2 |
| C=NC(C)(C)C(=O)CC | 16.6 |
| CC1(C)N2CCCC21O | 23.3 |
| C=CCNC(C)(C)C=O | 26.3 |
| CC1(C)[NH2+]CCC=C1[O-] | 42.9 |